Computed activation energies (gas phase, electronic energies; closed-shell steps only)

reaction, barrier (kJ/mol)
CN(C)CCOC=O>>C=CN(C)C.O=CO  238 ± 2
CN(C)CCOC=O>>CN(C)C1COCO1  296 ± 2
CN(C)CCOC=O>>CN(C)CCO.[C-]#[O+]  303 ± 2
CN(C)CCOC=O>>CCN(C)C.O=C=O  348 ± 2
CN(C)CCOC=O>>COCCN(C)C=O  390 ± 2
CN(C)CCOC=O>>C=O.CN(C)CC=O  405 ± 2
C=CCCCOC=O>>OC1CC=CCCO1  225 ± 1
C=CCCCOC=O>>C=CCC=C.O=CO  228 ± 1
C=CCCCOC=O>>C=CC.C=COC=O  255 ± 1
C=CCCCOC=O>>C=CCCCO.[C-]#[O+]  302 ± 1
C=CCCCOC=O>>C=C[C@H]1CCO[C@@H]1O  357 ± 1
C=CCCCOC=O>>C=CC(C=O)CCO  390 ± 1
CCOC=O>>C=C.O=CO  227 ± 1
CCOC=O>>CCO.[C-]#[O+]  302 ± 1
CCOC=O>>C=O.CC=O  318 ± 1
CCOC=O>>CC.O=C=O  348 ± 1
CCOC=O>>CC=O.[CH]O  451 ± 1
C[Si](C)(C)CCOC=O>>C=C[Si](C)(C)C.O=CO  205 ± 3
C[Si](C)(C)CCOC=O>>C=C.C[Si](C)(C)OC=O  217 ± 3
C[Si](C)(C)CCOC=O>>CC1OCC[Si](C)(C)O1  273 ± 3
C[Si](C)(C)CCOC=O>>C[Si](C)(C)CCO.[C-]#[O+]  305 ± 3
C[Si](C)(C)CCOC=O>>C[Si](C)(CC=O)CCO  352 ± 3